Computed reactant, transition state and product (gas phase, electronic energies; machine-learned potential, ±3 kJ/mol)

OCCC(CO)CC(F)(F)F → C=CC(CO)CC(F)(F)F.O (loss of water)

22
reactant, positions in Å
C 0.105 0.212 1.339
C 0.642 0.276 -0.093
C 1.019 -1.112 -0.625
O 0.027 -2.095 -0.423
C 1.170 0.113 2.394
F 0.630 0.101 3.620
F 1.918 -0.990 2.281
F 2.014 1.158 2.351
C -0.331 1.045 -0.997
C -1.744 0.501 -1.135
O -1.825 -0.696 -1.911
H -0.461 1.113 1.577
H -0.550 -0.649 1.462
H 1.565 0.863 -0.089
H 1.272 -1.021 -1.687
H 1.906 -1.469 -0.106
H -0.712 -1.876 -1.005
H -0.416 2.065 -0.611
H 0.105 1.133 -1.997
H -2.385 1.265 -1.581
H -2.166 0.245 -0.166
H -1.613 -0.481 -2.822

22
transition state, 304 kJ/mol above the reactant
C 0.128 0.427 1.517
C 0.519 0.346 0.036
C 0.836 -1.078 -0.404
O -0.240 -1.935 -0.024
C 1.221 0.087 2.493
F 0.844 0.363 3.750
F 1.566 -1.208 2.471
F 2.342 0.789 2.259
C -0.537 1.022 -0.821
C -1.712 0.347 -1.246
O -1.077 0.080 -2.984
H -0.175 1.448 1.751
H -0.713 -0.233 1.724
H 1.444 0.912 -0.096
H 0.970 -1.094 -1.490
H 1.762 -1.412 0.065
H 0.022 -2.840 -0.202
H -0.640 2.090 -0.664
H -0.374 0.772 -2.206
H -2.599 0.919 -1.480
H -1.862 -0.698 -1.026
H -1.551 0.596 -3.649

22
product, 44 kJ/mol relative to the reactant
C 0.150 0.401 1.650
C 0.165 0.215 0.127
C 0.218 -1.247 -0.288
O -0.850 -1.946 0.346
C 1.462 0.127 2.330
F 1.386 0.399 3.640
F 1.856 -1.150 2.222
F 2.453 0.882 1.831
C -1.003 0.971 -0.451
C -2.018 0.460 -1.147
O 0.692 0.458 -3.161
H -0.100 1.433 1.896
H -0.601 -0.246 2.098
H 1.070 0.682 -0.269
H 0.141 -1.311 -1.375
H 1.178 -1.672 0.008
H -0.698 -2.885 0.236
H -0.988 2.040 -0.260
H -0.149 0.726 -2.780
H -2.806 1.100 -1.517
H -2.103 -0.601 -1.335
H 0.716 0.864 -4.028

Bond lengths, start to saddle to product (Å; atoms in order): C9-H19 1.09, 1.41, 2.49; C10-O11 1.43, 1.87, 3.38; O11-H19 2.66, 1.26, 0.96


CCN=C=NC=O → CC1N=C1/N=C\O

13
reactant, positions in Å
C -0.582 1.923 -0.043
C -1.433 0.719 0.314
N -0.895 -0.512 -0.223
C 0.168 -0.978 -0.484
N 1.198 -1.547 -0.911
C 1.991 -2.274 -0.013
O 1.827 -2.350 1.180
H -0.480 2.017 -1.123
H 0.413 1.831 0.391
H -1.045 2.830 0.340
H -2.445 0.823 -0.071
H -1.503 0.597 1.393
H 2.812 -2.783 -0.530

13
transition state, 207 kJ/mol above the reactant
C -0.401 1.751 0.112
C -0.846 0.347 -0.201
N -0.671 0.023 -1.746
C 0.064 -0.702 -1.074
N 0.976 -1.611 -0.824
C 1.201 -1.788 0.483
O 0.619 -1.172 1.413
H -0.990 2.472 -0.452
H 0.648 1.883 -0.150
H -0.514 1.957 1.176
H -1.863 0.078 0.062
H -0.154 -0.414 0.679
H 1.955 -2.528 0.739

13
product, 119 kJ/mol relative to the reactant
C -0.459 1.810 -0.049
C -0.911 0.438 -0.464
N -0.544 -0.030 -1.898
C 0.009 -0.600 -0.927
N 0.943 -1.584 -0.704
C 1.216 -1.849 0.518
O 0.712 -1.298 1.624
H -1.139 2.567 -0.438
H 0.539 2.016 -0.432
H -0.438 1.913 1.038
H -1.913 0.152 -0.157
H 0.066 -0.626 1.362
H 1.946 -2.613 0.747

Changing bonds at start, saddle and product (Å; atoms numbered as listed): C2-H12 1.09, 1.35, 2.33; C2-C4 2.47, 1.64, 1.46; O7-H12 4.45, 1.31, 0.97